Calculated reaction path (gas phase, electronic energies; machine-learned potential, ±0.02 eV)

C=C=NC(C=C)OC → CO/C=C/CCC#N ([3,3] sigmatropic shift)

Start (Å)
C 1.28 0.03 2.73
C 0.79 0.45 1.58
N 0.35 0.91 0.55
C -0.22 0.06 -0.52
C -1.09 -1.02 0.02
C -0.73 -2.29 0.05
O -0.99 0.85 -1.37
C -0.23 1.80 -2.09
H 0.63 -0.06 3.59
H 2.32 -0.21 2.82
H 0.63 -0.36 -1.07
H -2.04 -0.68 0.44
H 0.22 -2.62 -0.36
H -1.37 -3.05 0.48
H 0.50 1.30 -2.73
H 0.29 2.48 -1.41
H -0.92 2.36 -2.70

Saddle point (Å), 0.78 eV above the start
C 0.94 -0.64 2.36
C 0.89 0.40 1.49
N 0.66 1.13 0.57
C -0.35 0.04 -0.78
C -1.01 -0.91 0.02
C -0.30 -1.90 0.64
O -1.10 0.96 -1.41
C -0.36 1.92 -2.15
H 0.26 -0.64 3.19
H 1.86 -1.20 2.45
H 0.59 -0.22 -1.26
H -2.02 -0.69 0.31
H 0.68 -2.17 0.28
H -0.78 -2.59 1.31
H 0.33 1.42 -2.83
H 0.20 2.56 -1.47
H -1.08 2.49 -2.71

Product (Å), -1.34 eV from the start
C 0.73 -0.67 2.26
C 1.40 0.58 1.90
N 1.94 1.55 1.59
C -0.49 -0.10 -0.93
C -0.76 -0.70 0.22
C 0.28 -1.44 1.00
O -1.44 0.55 -1.65
C -0.92 1.48 -2.59
H -0.13 -0.43 2.88
H 1.41 -1.27 2.85
H 0.50 -0.11 -1.37
H -1.76 -0.63 0.63
H 1.16 -1.62 0.38
H -0.10 -2.41 1.32
H -0.22 0.99 -3.26
H -0.42 2.30 -2.07
H -1.76 1.86 -3.15

Changing bonds at start, saddle and product (Å; atoms numbered as listed): N3–C4 1.48, 2.00, 3.87; C1–C6 4.08, 2.47, 1.54